Easiest reactions found, calculated (gas phase, no zero-point energy; products apart)

{
  "reactant": "C=C1COC1NC(=O)C#N",
  "reactions_kcal_mol": [
    {
      "product": "C=C(/C=N/C(=O)C#N)CO",
      "reaction_energy": -6,
      "barrier": 48,
      "error": 1
    },
    {
      "product": "C=C1COC1/N=C(/O)C#N",
      "reaction_energy": 14,
      "barrier": 49,
      "error": 1,
      "type": "[1,3] hydrogen shift"
    },
    {
      "product": "C#N.C=C1COC1N=C=O",
      "reaction_energy": 16,
      "barrier": 65,
      "error": 1,
      "type": "loss of hydrogen cyanide"
    },
    {
      "product": "N#C[C@@H]1N[C@H]2OC=C2CO1",
      "reaction_energy": 25,
      "barrier": 74,
      "error": 1
    },
    {
      "product": "C=CCO/C=N/C(=O)C#N",
      "reaction_energy": -5,
      "barrier": 76,
      "error": 2
    },
    {
      "product": "N#CC1=N[C@@H]2OC[C@H]2CO1",
      "reaction_energy": 20,
      "barrier": 79,
      "error": 1
    }
  ]
}